Isomers, calculated energies in kJ/mol (electronic energies, gas phase; best shapes found; ±2 kJ/mol)

Cc1cnncn1 < CC1=C=NN=CN1 < CC#C/N=N\C=N
0, 236, 275

C=C(CC)C(=N)C=N < C=C1CCC1(N)C=N < C#CCC/C(N)=C/N
0, 46, 83

CCC(Cl)(CC)C(C)F < CC[C@](C)(CCl)[C@@H](C)F < CCC(C)(CC)C(F)Cl
0, 9, 16

CCC1CSC(=S)N1 < CCC1CSC(S)=N1 < CCC(CS)N=C=S
0, 41, 52

C=C(C(C)=O)C(N)Br < CC1=C(Br)CC(N)O1 < C/C(O)=C(\Br)CC=N < CC(=O)[C@]1(Br)C[C@@H]1N < C=C(O)[C@]1(Br)C[C@@H]1N < C[C@@]1(O)N[C@H]2C[C@]21Br
0, 4, 39, 46, 97, 136

O=C(C=S)C(=O)C1=CC=NC1 < C=C(C=C=N)C(=O)C(=O)C=S < O=C(C=S)/C([O-])=C1/C=C=[NH+]C1 < O=C(C=S)C(=O)C1=C[C@H]2N[C@@H]12
0, 95, 154, 235